Computed reactions, easiest found (electronic energies, gas phase; reactants and products apart)

reaction, reaction energy, barrier (kJ/mol)
CC1(C=O)C=N1.CCC(Cl)CBr >> C[C@@](C=N)(C=O)CC[C@@H](Cl)CBr  -170 ± 4  215 ± 9
CC1(C=O)C=N1.CCC(Cl)CBr >> CC[C@@H](Cl)[C@@H](Br)[C@H](O)[C@@]1(C)C=N1  -55 ± 4  309 ± 4
COC(C)(C)C(C)(F)OCO >> C=O.COC(C)(C)C(C)(O)F  46 ± 3  219 ± 3
COC(C)(C)C(C)(F)OCO >> C=C(C)C(C)(F)OCO.CO  74 ± 3  293 ± 3
COC(C)(C)C(C)(F)OCO >> C=O.CC(C)C(C)(F)OCO  40 ± 3  350 ± 9
C/N=C1\SC(C)(C)C1N >> CC(C)=CN.CN=C=S  55 ± 3  207 ± 3
C/N=C1\SC(C)(C)C1N >> C=C(C)C(N)/C(S)=N/C  44 ± 3  232 ± 3
C/N=C1\SC(C)(C)C1N >> CNC1=C(N)C(C)(C)S1  49 ± 3  363 ± 3
C/C(=N/S)C(=O)C=N >> C/C(N=S)=C(/O)C=N  27 ± 9  53 ± 2
C/C(=N/S)C(=O)C=N >> CC1=NSC1(O)C=N  15 ± 2  190 ± 2
C/C(=N/S)C(=O)C=N >> CC1=NSNCC1=O  -72 ± 2  194 ± 9
CP/C=C(/C)S.N[C@@H]1C[C@H](N)N1 >> CPC[C@@](C)(S)N[C@H]1C[C@@H](N)N1  -47 ± 4  206 ± 4
CP/C=C(/C)S.N[C@@H]1C[C@H](N)N1 >> CPC[C@@](C)(S)N[C@@H]1C[C@H](N)N1  -73 ± 4  224 ± 4
CCC(=C=O)SN=N >> CCC(S)=C=O.N#N  -226 ± 2  67 ± 2
CCC(=C=O)SN=N >> CCC12SN1NC2=O  0 ± 2  186 ± 2